Calculated barriers (electronic energies, gas phase)

product, barrier (kJ/mol)

From C=CC(O)(Cl)C=N
C=CC(=O)C=N.Cl	142 ± 2
N=C/C(O)=C/CCl	189 ± 2
C#C.N/C=C(\O)Cl	329 ± 2
C=C[C@@]1(Cl)N[C@H]1O	343 ± 9
C[C@@H]1N=C[C@@]1(O)Cl	374 ± 2